Calculated relative energies of isomers, eV (gas phase, no zero-point energy; best shapes found; ±0.03 eV)

| isomer | energy |
|---|---|
| CCC1CNC=C(C)C1 | 0.00 |
| CCC(C)/C=C(/C)C=N | 0.48 |
| C=C(C)CN/C=C/CC | 0.94 |
| CC[C-]1C[NH2+]C=C(C)C1 | 3.31 |

| isomer | energy |
|---|---|
| C=NC1=C(CCF)C(F)C1=N | 0.00 |
| N=C1CN=C=C(CCF)C1F | 0.76 |
| NC1=CN=C=C(CCF)C1F | 0.81 |
| NC1=C(F)C(CCF)=C=NC1 | 0.88 |

| isomer | energy |
|---|---|
| CC1=N[C@H](C)[C@@H]1OCS | 0.00 |
| C/C=C\C(C)=N\OCS | 0.70 |
| CC1=CC(C)N1OCS | 1.56 |

| isomer | energy |
|---|---|
| C=C(C#N)C(C)=S | 0.00 |
| C=C(S)C(=C)C#N | 0.12 |
| C/C(C#N)=C1/CS1 | 0.25 |
| N#CC1=C(S)CC1 | 0.27 |
| N#CC1CCC1=S | 0.32 |
| C=C1SC(=N)C1=C | 0.50 |
| C=c1[c-][nH+]sc1=C | 1.86 |

| isomer | energy |
|---|---|
| C=C(C(=S)O[SiH2]C)C(C)C | 0.00 |
| C[SiH2]OC(=S)C1CC1(C)C | 0.19 |
| C=C(C)C/C=C(/S)O[SiH2]C | 0.66 |
| C[SiH2]OCC(C)(C)C=C=S | 0.77 |

| isomer | energy |
|---|---|
| O=NC1=CSC(O)C1 | 0.00 |
| C/C(=C\SC=O)N=O | 0.18 |
| O[C@H]1CC2=NO[C@H]2S1 | 0.64 |
| O=CCC(C=S)N=O | 0.77 |
| O=NC(C=S)/C=C/O | 1.17 |